Calculated reactions, lowest barriers found (gas phase, no zero-point energy; reactants and products apart; closed-shell steps only; from a machine-learned potential)

# C/C(O)=C\Cl.O=CC1(Cl)CO1

| product | reaction energy (kcal/mol) | barrier (kcal/mol) |
|---|---|---|
| CC(=O)[C@H](Cl)[C@H](O)[C@@]1(Cl)CO1 | -30.2 ± 0.8 | 13.2 ± 0.8 |
| CC(=O)C(Cl)OC/C(Cl)=C\O | -35.1 ± 0.8 | 37.4 ± 0.8 |
| CC(=O)C(Cl)O/C=C(\Cl)CO | -31.4 ± 0.8 | 39.1 ± 2.1 |


# C=C1CCN1C(S)CC

| product | reaction energy (kcal/mol) | barrier (kcal/mol) |
|---|---|---|
| CCC([S-])[N+]1=C(C)CC1 | 14.4 ± 0.6 | 24.3 ± 0.6 |
| C=C1CC[NH+]1C([S-])CC | 25.6 ± 0.6 | 35.5 ± 0.6 |
| CCC(S)N=C1CCC1 | -5.4 ± 0.6 | 55.7 ± 2.1 |
| C=C1CCN(S)C1CC | -8.5 ± 0.6 | 88.3 ± 2.1 |


# CC(Cl)C#COO

| product | reaction energy (kcal/mol) | barrier (kcal/mol) |
|---|---|---|
| CC(Cl)C=C=[O+][O-] | 23.4 ± 0.5 | 58.8 ± 0.5 |


# O=C(Br)c1cc[nH]c1

| product | reaction energy (kcal/mol) | barrier (kcal/mol) |
|---|---|---|
| O=C(Br)C1=CC=NC1 | 19.2 ± 0.6 | 52.8 ± 0.6 |
| O=C(Br)C1=CCN=C1 | 19.7 ± 0.6 | 53.8 ± 0.6 |


# C=C(Cl)N1[C@H](ON)C[C@H]1O

| product | reaction energy (kcal/mol) | barrier (kcal/mol) |
|---|---|---|
| C/C(Cl)=N\C(CC=O)ON | -15.2 ± 0.7 | 33.0 ± 0.7 |
| C=C(Cl)NC(CC=O)ON | -9.7 ± 0.7 | 50.2 ± 0.7 |
| C/C(Cl)=N\C(/C=C/O)ON | -5.3 ± 0.7 | 50.6 ± 0.7 |
| NC/C(Cl)=N/C(O)CC=O | -52.6 ± 0.7 | 60.3 ± 0.7 |


# BCCC(C)S.C=C=C=C[SiH3]

| product | reaction energy (kcal/mol) | barrier (kcal/mol) |
|---|---|---|
| CC(S)CCBCC=C=C[SiH3] | -44.1 ± 0.8 | -1.0 ± 0.8 |
| C=C=C[C@H]([SiH3])BCC[C@H](C)S | -43.5 ± 0.8 | -1.0 ± 0.8 |


# C/C(=C\O)NN.CN(C)c1nnc(F)o1

| product | reaction energy (kcal/mol) | barrier (kcal/mol) |
|---|---|---|
| CN(C)C1=NN[C@](F)([C@@](C)(C=O)NN)O1 | -27.1 ± 1.1 | 19.5 ± 1.1 |
| CN(C)[C@]1([C@](C)(C=O)NN)NN=C(F)O1 | -8.7 ± 1.1 | 25.3 ± 1.1 |
| CN(C)C1=NN([C@](C)(C=O)NN)[C@@H](F)O1 | -23.5 ± 1.1 | 34.7 ± 1.1 |


# CC#C[C@H](OC)[C@H](C)N

| product | reaction energy (kcal/mol) | barrier (kcal/mol) |
|---|---|---|
| C=O.CC=C=CC(C)N | 12.8 ± 0.6 | 49.4 ± 0.6 |
| CO[C@H]1C=C(C)N[C@H]1C | -27.0 ± 0.6 | 84.3 ± 0.6 |
| C.CC#CC(C=N)OC | 19.5 ± 0.6 | 90.5 ± 2.1 |


# C=C(OCS)C(=N)O

| product | reaction energy (kcal/mol) | barrier (kcal/mol) |
|---|---|---|
| C=S.CC(=O)C(=N)O | 5.6 ± 0.6 | 33.8 ± 0.6 |
| C=C(OCS)C(N)=O | -11.8 ± 0.6 | 35.5 ± 0.6 |
| C=C(O)C(=N)O.C=S | 17.0 ± 0.6 | 48.7 ± 0.6 |
| C=C1OCSC1=N.O | 5.7 ± 0.6 | 59.1 ± 0.6 |
| N=C(O)C1CSCO1 | -13.8 ± 0.6 | 63.2 ± 0.6 |
| C=C(C#N)OCS.O | 14.7 ± 0.6 | 70.9 ± 0.6 |


# OCC1C=C=CN=CC1

| product | reaction energy (kcal/mol) | barrier (kcal/mol) |
|---|---|---|
| OC[C@H]1C=C2C=N[C@H]2C1 | -3.4 ± 0.6 | 34.7 ± 0.7 |
| C1=CCC=NC=C1.C=O | -18.1 ± 0.7 | 41.3 ± 0.6 |
| OCC1C#CC=NCC1 | 8.1 ± 0.6 | 42.4 ± 0.6 |
| C1=C[C@H]2OC[C@H]2CC=N1 | -20.3 ± 0.6 | 54.0 ± 0.6 |
| C1=NCCC2C=C1OC2 | -7.1 ± 0.6 | 58.8 ± 0.6 |
| OCC12CC=NC=C1C2 | -3.2 ± 0.6 | 60.6 ± 0.7 |
| C1=NCC2=CC(C1)CO2 | -13.0 ± 0.6 | 66.6 ± 0.6 |
| C1=CCCC=NC=1.C=O | 20.9 ± 0.6 | 94.2 ± 0.6 |


# C=C(S)P(C)O.NCNS

| product | reaction energy (kcal/mol) | barrier (kcal/mol) |
|---|---|---|
| C=CS.CP([O-])[NH2+]CNS | 10.3 ± 0.7 | 65.8 ± 0.7 |


# CN1CCN(N)[Si@H](C)[C@H]1N

| product | reaction energy (kcal/mol) | barrier (kcal/mol) |
|---|---|---|
| CNCCN(N)[SiH](C)C=N | 11.9 ± 0.7 | 56.6 ± 0.7 |
| CN1CCN(N)[Si-](C)C1[NH3+] | 53.7 ± 0.7 | 63.1 ± 0.7 |
| CN1CCN[Si@](C)(N)[C@H]1N | -53.8 ± 0.7 | 65.9 ± 0.7 |